Loss of ethylene, calculated reaction energy and barrier (gas phase, electronic energies; products apart; closed-shell steps only)

reaction energy, barrier in kcal/mol
CCC/N=C(/Cl)C(C)C → C=C.C=NC(Cl)C(C)C: 31.4 ± 0.6, 61.1 ± 0.7
CCOc1c(S)ooc1=O → C=C.O=c1ooc(S)c1O: 17.2 ± 0.7, 62.0 ± 0.7
O=C(Cl)CCCl → C=C.O=C(Cl)Cl: 30.6 ± 0.4, 72.6 ± 0.4
CCNC(C)(N)O → C=C.CC(N)(N)O: 19.3 ± 0.5, 72.0 ± 0.5
C/C=C/C(F)(CC)OC → C=C.CC/C=C(\F)OC: 33.4 ± 0.6, 68.3 ± 0.6
C=NC(C#COCC)C=O → C=C.C=NC(C=O)C=C=O: -9.0 ± 0.7, 33.3 ± 0.7
CCN(C)/C(Cl)=C(\C)C=O → C=C.CN/C(Cl)=C(\C)C=O: 18.5 ± 0.7, 75.6 ± 0.7
CCN(N)C#CC(=O)S → C=C.NN=C=CC(=O)S: 5.8 ± 0.6, 48.7 ± 0.7
CCCCNCC(C)Br → C=C.CCNCC(C)Br: 25.8 ± 0.6, 96.7 ± 2.1
CCCC(C)(F)OCC → C=C.CCCC(C)(O)F: 18.4 ± 0.6, 68.6 ± 0.6